Isomers, calculated energies in kcal/mol (gas phase, electronic energies; best shapes found; from a machine-learned potential, ±0.4 kcal/mol)

| isomer | energy |
|---|---|
| F/C=C/NC=S | 0.0 |
| FCC1N=CS1 | 5.9 |
| FC/C=N/C=S | 6.8 |

---

| isomer | energy |
|---|---|
| C=C=CCCC(C)=O | 0.0 |
| C=C=CCCC(=C)O | 11.8 |
| C#C[C@H]1CC[C@@]1(C)O | 14.5 |